Computed barriers and reaction energies (gas phase, no zero-point energy; products apart; machine-learned potential, ±0.6 kcal/mol)

reactant: C/C=C(/N)[CH:1]([OH:2])[O:3]C
product: C/C=C(/N)[CH:1]=[O:2].C[OH:3]
bonds: broken C1–O3, O2–H4; formed O3–H4
barrier: 45 kcal/mol
reaction energy: 11 kcal/mol